[R]CC(C)([O-])O ([1,3] hydrogen shift): computed barriers for 32 substituents R (gas phase, electronic energies; lowest routes found)

R = phenyl: CC([O-])(O)Cc1ccccc1 → CC(O)(O)[CH-]c1ccccc1

barrier, eV
CC([O-])(O)CC=O → CC(O)(O)/C=C\[O-]: 1.35 ± 0.01
COC(=O)CC(C)([O-])O → CO/C([O-])=C/C(C)(O)O: 1.39 ± 0.02
CC([O-])(O)CC#N → CC(O)(O)[CH-]C#N: 1.44 ± 0.02
CC([O-])(O)C[N+](=O)[O-] → CC(O)(O)C=[N+]([O-])[O-]: 1.44 ± 0.03
CC(=O)CC(C)([O-])O → C/C([O-])=C\C(C)(O)O: 1.52 ± 0.01
CC([O-])(O)CS(C)(=O)=O → CC(O)(O)C=S(C)(=O)[O-]: 1.58 ± 0.03
CC([O-])(O)Cc1ccc(C(F)(F)F)cc1 → CC(O)(O)[CH-]c1ccc(C(F)(F)F)cc1: 1.60 ± 0.05
CC#CCC(C)([O-])O → C[C-]=C=CC(C)(O)O: 1.64 ± 0.01
C=CCC(C)([O-])O → [CH2-]/C=C/C(C)(O)O: 1.67 ± 0.01
CC([O-])(O)Cc1ccc(Cl)cc1 → CC(O)(O)[CH-]c1ccc(Cl)cc1: 1.67 ± 0.04
CP(C)CC(C)([O-])O → CP(C)[CH-]C(C)(O)O: 1.72 ± 0.02
CC([O-])(O)Cc1cccs1 → CC(O)(O)[CH-]c1cccs1: 1.74 ± 0.03
CC([O-])(O)CBr → CC(O)(O)[CH-]Br: 1.75 ± 0.02
CSCC(C)([O-])O → CS[CH-]C(C)(O)O: 1.77 ± 0.02
CS(=O)CC(C)([O-])O → C/S([O-])=C/C(C)(O)O: 1.78 ± 0.03
CC([O-])(O)Cc1ccc(F)cc1 → CC(O)(O)[CH-]c1ccc(F)cc1: 1.78 ± 0.04
CC([O-])(O)Cc1ccc(N)cc1 → CC(O)(O)[CH-]c1ccc(N)cc1: 1.78 ± 0.04
CC([O-])(O)Cc1ccccc1 → CC(O)(O)[CH-]c1ccccc1: 1.80 ± 0.02
CC([O-])(O)CCl → CC(O)(O)[CH-]Cl: 1.80 ± 0.02
C=C(C)CC(C)([O-])O → [CH2-]/C(C)=C/C(C)(O)O: 1.81 ± 0.01
Cc1ccc(CC(C)([O-])O)cc1 → Cc1ccc([CH-]C(C)(O)O)cc1: 1.82 ± 0.02
CC([O-])(O)CC(N)=O → CC(O)(O)/C=C(\N)[O-]: 1.86 ± 0.02
CC([O-])(O)COC(F)(F)F → CC(O)(O)[CH-]OC(F)(F)F: 1.86 ± 0.03
CC(=O)OCC(C)([O-])O → CC(=O)O[CH-]C(C)(O)O: 1.92 ± 0.02
CC([O-])(O)COc1ccccc1 → CC(O)(O)[CH-]Oc1ccccc1: 2.00 ± 0.02
CC([O-])(O)CF → CC(O)(O)[CH-]F: 2.01 ± 0.02
CC(=O)CCC(C)([O-])O → CC(=O)C[CH-]C(C)(O)O: 2.03 ± 0.02
CC([O-])(O)CCC#N → CC(O)(O)[CH-]CC#N: 2.05 ± 0.02
CC(=O)NCC(C)([O-])O → CC(=O)N[CH-]C(C)(O)O: 2.09 ± 0.03
CC([O-])(O)CCCO → CC(O)(O)[CH-]CCO: 2.09 ± 0.01
C#CCCC(C)([O-])O → C#CC[CH-]C(C)(O)O: 2.10 ± 0.02
CC([O-])(O)CO → CC(O)(O)[CH-]O: 2.33 ± 0.01